Loss of formaldehyde, calculated (gas phase, electronic energies; products apart; closed-shell steps only; ±3 kJ/mol)

(reaction energy; kJ/mol)
- CC(Cl)(SCO)N(N)CS → C=O.CC(S)(Cl)N(N)CS: 75
- C#C[C@@H](C)[C@](N)(C=O)OC → C#CC(C)/C(N)=C/O.C=O: 76
- C#C[C@@](C)(F)[C@](S)(C=O)CC → C#CC(C)(F)C(=S)CC.C=O: 116
- C=C(NSCO)N(C)C → C=C(NS)N(C)C.C=O: 90
- C=C=C(OC)SCBr → C=O.CC#CSCBr: 40
- C=C1[C@@H](OC)OC[C@H](N)N1N → C=O.CC1=COCC(N)N1N: 56
- CC1(CO)C=NC1 → C=O.CC1=CNC1: 114
- C=C(Br)C(N)(C#N)OC → C/C(Br)=C(/N)C#N.C=O: 11
- C=C(O)[C@@H](CO)[C@H](F)OCC → C=O.CCOC(F)/C=C(\C)O: 83
- CCN(C)C(=C=C=N)CO → C=O.CCN(C)C=C=C=N: 86